Computed reactions, easiest found (electronic energies, gas phase; products apart; from a machine-learned potential, ±0.4 kcal/mol)

reactant: CC(O)C(=O)F
product: CC=O.F.[C-]#[O+]
reaction energy: 21.4 kcal/mol
barrier: 47.3 kcal/mol

reactant: CC(O)C(=O)F
product: C[C@H]1O[C@]1(O)F
reaction energy: 25.7 kcal/mol
barrier: 62.9 kcal/mol

reactant: CC(O)C(=O)F
product: CC(O)=C=O.F
reaction energy: 40.9 kcal/mol
barrier: 67.0 kcal/mol

reactant: CC(O)C(=O)F
product: C=CC(=O)F.O
reaction energy: 13.6 kcal/mol
barrier: 74.9 kcal/mol